Computed barriers for different R in [R]CC(=O)SC with hydroxylamine (gas phase, electronic energies; reactants and products apart; closed-shell steps only; lowest routes found; ±0.7 kcal/mol)

R = amino: CSC(=O)CN.NO → CN.CSC(=O)ON

| R | barrier (kcal/mol) | reaction energy (kcal/mol) |
|---|---|---|
| 2-oxopropyl | 77.3 | -3.2 |
| cyclopropyl | 79.0 | -4.1 |
| allyl | 80.7 | -4.0 |
| amino | 74.5 | -2.6 |
| cyanomethyl | 80.2 | -5.4 |